Computed reactions, easiest found (gas phase, electronic energies; products apart; closed-shell steps only)

# Cc1c(Cl)sncc1=N
* C/C(C(=S)Cl)=C(\N)C#N, Ea = 2.61 ± 0.03 eV   ΔE = 0.08 ± 0.03 eV
* C=C1C(N)=C[N-][S+]=C1Cl, Ea = 2.80 ± 0.03 eV   ΔE = 0.85 ± 0.03 eV
* Cc1c(Cl)s[nH+][c-]c1=N, Ea = 3.75 ± 0.03 eV   ΔE = 1.87 ± 0.03 eV


# C[BH2-][NH+]1CC1c1ccc(Cl)cc1
* CBNC(C)c1ccc(Cl)cc1, Ea = 2.43 ± 0.04 eV   ΔE = -2.11 ± 0.04 eV


# CS/C=C/CBr
* C=CC(Br)SC, Ea = 1.50 ± 0.02 eV   ΔE = 0.08 ± 0.02 eV


# COC#C[C@H]1C=C[C@H](F)N1
* CO/C=C1\[C@@H]2NC(F)=C[C@H]12, Ea = 2.25 ± 0.04 eV   ΔE = -0.11 ± 0.03 eV
* C#COC.FC1C=CC=N1, Ea = 3.30 ± 0.03 eV   ΔE = 0.95 ± 0.03 eV


# C=CCOC(=N)C(=C)F
* C=CCNC(=O)C(=C)F, Ea = 1.86 ± 0.03 eV   ΔE = -0.74 ± 0.03 eV
* FC1=C2NC(CC1)CO2, Ea = 2.55 ± 0.03 eV   ΔE = 0.95 ± 0.03 eV
* C=C(F)C#N.C=CCO, Ea = 3.04 ± 0.03 eV   ΔE = 0.77 ± 0.03 eV
* C=C(F)C1=NC(C)CO1, Ea = 3.34 ± 0.03 eV   ΔE = -0.67 ± 0.03 eV


# CN(C)C(C)(CO)CCCO
* C=O.CCC(C)(CO)N(C)C, Ea = 3.97 ± 0.03 eV   ΔE = 0.80 ± 0.03 eV


# CCC(C)C1=C(Br)N=CCO1
* C=C/N=C(/Br)C(=O)C(C)CC, Ea = 1.23 ± 0.03 eV   ΔE = 0.07 ± 0.03 eV
* CC[C@H](C)C1=[O+][CH-]C=N[C@@H]1Br, Ea = 2.02 ± 0.03 eV   ΔE = 1.36 ± 0.03 eV
* CC/C(C)=C1\OCCN=C1Br, Ea = 2.75 ± 0.03 eV   ΔE = 0.06 ± 0.03 eV
* CC[C@H](C)[C@]12O[C@H]1CN=C2Br, Ea = 3.05 ± 0.03 eV   ΔE = 0.24 ± 0.03 eV
* CC/C=C1/OCC(C)N=C1Br, Ea = 3.49 ± 0.10 eV   ΔE = 0.03 ± 0.03 eV


# C#C/C(C)=C\C(C)C
* C=C=C(C)[C@H]1C[C@H]1C, Ea = 2.99 ± 0.09 eV   ΔE = 0.37 ± 0.01 eV
* C=C1CC(C)C=C1C, Ea = 3.45 ± 0.01 eV   ΔE = -1.39 ± 0.01 eV
* CC=C=C=CC(C)C, Ea = 4.22 ± 0.09 eV   ΔE = 0.38 ± 0.01 eV


# ClC/C=C/CBr
* C=CC(Br)CCl, Ea = 2.02 ± 0.09 eV   ΔE = 0.00 ± 0.02 eV
* Br.C=C/C=C\Cl, Ea = 2.40 ± 0.02 eV   ΔE = 0.75 ± 0.02 eV
* Br.C=C=CCCl, Ea = 2.62 ± 0.09 eV   ΔE = 1.39 ± 0.02 eV
* C=C/C=C\Br.Cl, Ea = 2.65 ± 0.02 eV   ΔE = 0.69 ± 0.02 eV
* C=C/C=C/Br.Cl, Ea = 2.65 ± 0.02 eV   ΔE = 0.71 ± 0.02 eV
* Cl[C@H]1C[C@@H]1CBr, Ea = 2.73 ± 0.09 eV   ΔE = 0.32 ± 0.02 eV


# C=C1C=C(O)OC=C1N
* C=C(C=C=O)/C(N)=C\O, Ea = 2.32 ± 0.03 eV   ΔE = 0.88 ± 0.03 eV
* Cc1cc(O)[o+][cH-]c1=N, Ea = 2.51 ± 0.03 eV   ΔE = 0.95 ± 0.03 eV
* C=C1CC(=O)OC=C1N, Ea = 2.57 ± 0.03 eV   ΔE = -0.49 ± 0.03 eV
* C=C1C=C(O)OCC1=N, Ea = 3.00 ± 0.03 eV   ΔE = 0.18 ± 0.03 eV
* C=C1[C@H]2C(=O)OC[C@@]12N, Ea = 3.48 ± 0.03 eV   ΔE = 0.51 ± 0.03 eV
* C=C1C[C@]2(O)O[C@@H]2C1=N, Ea = 4.50 ± 0.03 eV   ΔE = 0.66 ± 0.03 eV


# C/C=N/[C@](C)(O)[C@H](F)ON
* CC(=O)C(F)ON.CC=N, Ea = 2.19 ± 0.03 eV   ΔE = 0.69 ± 0.03 eV
* C/C(O)=N\C(C)N.O=CF, Ea = 2.38 ± 0.09 eV   ΔE = -1.68 ± 0.03 eV
* C=C(/N=C/C)C(F)ON.O, Ea = 3.54 ± 0.03 eV   ΔE = 0.87 ± 0.03 eV
* C/C=N/C(C)=C(\F)ON.O, Ea = 3.77 ± 0.03 eV   ΔE = 1.03 ± 0.03 eV


# CC(C)C(Cl)PO
* CC(C)CP=O.Cl, Ea = 1.95 ± 0.02 eV   ΔE = 0.37 ± 0.02 eV
* CC(C)/C=P\O.Cl, Ea = 2.19 ± 0.02 eV   ΔE = 0.57 ± 0.02 eV
* CC(C)/C=P/O.Cl, Ea = 2.28 ± 0.02 eV   ΔE = 0.53 ± 0.02 eV
* CC(C)(Cl)CPO, Ea = 2.30 ± 0.02 eV   ΔE = -0.15 ± 0.02 eV
* C[C@H](Cl)[C@H](C)PO, Ea = 2.58 ± 0.02 eV   ΔE = -0.07 ± 0.02 eV